Calculated relative energies of isomers, kJ/mol (electronic energies, gas phase; best shapes found; from a machine-learned potential, ±3 kJ/mol)

isomer,energy
C=C(CC)CCCB(O)O,0
OB(O)CCCC1CCC1,33
CCC(B(O)O)C1CCC1,37